Easiest reactions found, calculated (gas phase, electronic energies; reactants and products apart; closed-shell steps only)

C[C@H]1C[C@](C)(S)C1

| product | reaction energy (eV) | barrier (eV) |
|---|---|---|
| CC(=S)CC(C)C | -0.32 ± 0.02 | 2.84 ± 0.02 |
| C.CC1CC(=S)C1 | 0.75 ± 0.02 | 3.89 ± 0.09 |
| C=CCC(C)(C)S | -0.09 ± 0.02 | 4.21 ± 0.02 |

CCOCC(CC)(CC)OO

| product | reaction energy (eV) | barrier (eV) |
|---|---|---|
| CCCCC(CC)(CO)OO | -0.33 ± 0.02 | 4.77 ± 0.02 |
| CC[C@@H](C)[C@@](CC)(CO)OO | -0.26 ± 0.02 | 4.91 ± 0.09 |

CC(C)CPCl.NNC(N)=O

| product | reaction energy (eV) | barrier (eV) |
|---|---|---|
| CC(C)CP(Cl)C(N)(O)NN | 0.28 ± 0.03 | 2.15 ± 0.04 |

CC1=NCNS1

| product | reaction energy (eV) | barrier (eV) |
|---|---|---|
| CC1=S=NCN1 | 1.40 ± 0.02 | 2.90 ± 0.02 |
| C/C(S)=N/C=N | 0.11 ± 0.02 | 3.02 ± 0.09 |
| CC(=S)/N=C\N | -0.32 ± 0.02 | 3.14 ± 0.02 |
| C=C1NCNS1 | 0.58 ± 0.02 | 3.15 ± 0.02 |
| C=C1N=CNS1.[H][H] | 1.50 ± 0.02 | 4.07 ± 0.02 |

CC1=CNC[C@@H](F)[C@]1(C)Cl

| product | reaction energy (eV) | barrier (eV) |
|---|---|---|
| C=C1C(C)=CNCC1F.Cl | 0.72 ± 0.03 | 1.28 ± 0.03 |
| CC1=CNC=CC1(C)Cl.F | 0.15 ± 0.03 | 2.56 ± 0.03 |
| C/C(Cl)=C(/C)C=N.C=CF | 1.71 ± 0.03 | 3.06 ± 0.03 |
| C.CC1=C(Cl)C(F)CN=C1 | 0.84 ± 0.03 | 3.62 ± 0.03 |
| C=C(F)[C@](C)(Cl)[C@@H](C)C=N | 0.84 ± 0.03 | 4.17 ± 0.03 |

C[C@@](O)(F)[C@H](O)ON

| product | reaction energy (eV) | barrier (eV) |
|---|---|---|
| CC(O)(F)C=O.NO | 0.78 ± 0.02 | 2.27 ± 0.02 |

CC1(C)OCN1O

| product | reaction energy (eV) | barrier (eV) |
|---|---|---|
| C=O.CC(C)=NO | -0.05 ± 0.02 | 1.95 ± 0.02 |
| C=NO.CC(C)=O | -0.31 ± 0.02 | 2.11 ± 0.02 |
| CC1(C)ON1CO | -0.05 ± 0.02 | 2.81 ± 0.03 |

CC#COC#CS

| product | reaction energy (eV) | barrier (eV) |
|---|---|---|
| CC#C[O+]=C=C[S-] | 0.86 ± 0.02 | 1.95 ± 0.02 |
| CC1=C2OC12[C]S | 1.84 ± 0.09 | 2.17 ± 0.02 |

NCC1([SiH3])NCON1

| product | reaction energy (eV) | barrier (eV) |
|---|---|---|
| C=O.N=C(CN)N[SiH3] | -1.77 ± 0.03 | 1.38 ± 0.03 |
| N=C(CN)NCO[SiH3] | -2.74 ± 0.03 | 1.98 ± 0.03 |
| C=[NH+]C([SiH3])(CN)N[O-] | 2.19 ± 0.09 | 2.37 ± 0.09 |
| NCO/N=C(\[SiH3])CN | -0.17 ± 0.03 | 2.78 ± 0.02 |
| NCO/N=C(/[SiH3])CN | -0.15 ± 0.03 | 2.79 ± 0.02 |
| C=NC([SiH3])(CN)NO | 0.40 ± 0.02 | 2.87 ± 0.02 |

CC[C@@]1(/C=C/O)PS[C@H]1O

| product | reaction energy (eV) | barrier (eV) |
|---|---|---|
| CCC(/C=C/O)=C\O.P=S | 0.84 ± 0.03 | 1.35 ± 0.03 |
| CCC(/C=C/O)PSC=O | -0.45 ± 0.03 | 3.45 ± 0.03 |

CCC1CC(=S)COS1

| product | reaction energy (eV) | barrier (eV) |
|---|---|---|
| C=C(S)COS/C=C\C | 0.94 ± 0.03 | 2.31 ± 0.03 |
| CCC1CC(S)=COS1 | 0.08 ± 0.03 | 2.57 ± 0.03 |
| CCC(=S)CC(=S)CO | -0.12 ± 0.03 | 2.95 ± 0.03 |
| C/C=C/CC(=S)COS | 0.96 ± 0.03 | 3.26 ± 0.03 |

CCC(=O)C(S)(Cl)CN=N

| product | reaction energy (eV) | barrier (eV) |
|---|---|---|
| CCC(O)(Cl)C(=S)CN=N | 0.20 ± 0.03 | 0.98 ± 0.03 |
| CCC(=O)C(=S)CN=N.Cl | 0.62 ± 0.03 | 1.87 ± 0.03 |
| CCC(=O)/C(S)=C\N=N.Cl | 0.49 ± 0.03 | 1.95 ± 0.03 |
| C/C=C1\ONNCC1(S)Cl | 1.40 ± 0.03 | 2.11 ± 0.03 |
| CCC(=O)C1(Cl)CNNS1 | -0.28 ± 0.03 | 2.76 ± 0.03 |
| CCC(=O)C(S)(Cl)/C=N/N | -0.20 ± 0.03 | 2.78 ± 0.03 |